Isomers by computed energy, kJ/mol (gas phase, no zero-point energy; best shapes found; machine-learned potential, ±2 kJ/mol)

C=CC1=CCC(=O)N1 < C=CC1C=CC(=O)N1 < C/C=C1/C=CC(O)=N1 < C=Cc1ccc(O)[nH]1 < C=CC1C=CC(O)=N1 < C=CC1=NC(O)C=C1 < C=CC1=CC=C([O-])[NH2+]1 < C=C=C1C=CC(O)N1 < C=Cc1ccc([OH2+])[n-]1
0, 18, 19, 33, 66, 99, 138, 172, 302

CO/C(=N/O)C(=O)P(C)O < COC1=NOC1(O)P(C)O < CO/C(N=O)=C(\O)P(C)O < COC(N=O)C(=O)P(C)O
0, 47, 67, 80

C=C(C=O)CCN < NCC/C=C/C=O < NCCC1=CC1O
0, 1, 156

CN1CC1C=N < CN(C)C1=NC1 < CNCC1=NC1 < CN1CC12CN2 < CN1C=C1CN < CNCC1=CN1 < [CH2-]/[NH+]=C1\CN1C
0, 24, 46, 104, 179, 187, 223